Calculated reactions, lowest barriers found (gas phase, electronic energies; reactants and products apart; closed-shell steps only; machine-learned potential)

From CC1(C)C[C@H]2CC(=O)[C@]21C
- C=C(C)CC1CC(O)=C1C: ΔE +46 ± 2 kJ/mol, activation energy 232 ± 2 kJ/mol
- CC(=O)C1(C)C=CC1(C)C: ΔE +7 ± 2 kJ/mol, activation energy 279 ± 9 kJ/mol
- CC1(C)C[C@H]2C=C(O)[C@]21C: ΔE +62 ± 2 kJ/mol, activation energy 343 ± 2 kJ/mol


From C=NC=C=CNC(C)(C)O
- C=N/C=C/C=N.CC(C)=O: ΔE -38 ± 3 kJ/mol, activation energy 106 ± 3 kJ/mol  (loss of acetone)
- C=C(C)O.C=N/C=C/C=N: ΔE +8 ± 3 kJ/mol, activation energy 217 ± 3 kJ/mol
- C=NCC1=CNC(C)(C)O1: ΔE -88 ± 3 kJ/mol, activation energy 249 ± 3 kJ/mol
- C.C=NC=C=CNC(C)=O: ΔE -17 ± 3 kJ/mol, activation energy 326 ± 3 kJ/mol  (loss of methane)


From CCC1(N)CCCSC1
- CCC1=CCCSC1.N: ΔE +70 ± 3 kJ/mol, activation energy 306 ± 3 kJ/mol  (loss of ammonia)
- CC.N=C1CCCSC1: ΔE +74 ± 3 kJ/mol, activation energy 439 ± 3 kJ/mol  (loss of ethane)
- CC.NC1=CSCCC1: ΔE +82 ± 3 kJ/mol, activation energy 458 ± 3 kJ/mol  (loss of ethane)


From CC1(C)CC1S.C[SiH2]C1CO1
- C[SiH2][C@H](CO)S[C@@H]1CC1(C)C: ΔE -166 ± 3 kJ/mol, activation energy 181 ± 9 kJ/mol
- C[SiH2][C@H](CO)S[C@H]1CC1(C)C: ΔE -161 ± 3 kJ/mol, activation energy 182 ± 9 kJ/mol


From CON1OP1C(=O)CCl.O=C1CSC1O
- CON1OP1[C@](O)(CCl)OC1=CS[C@H]1O: ΔE +21 ± 4 kJ/mol, activation energy 166 ± 4 kJ/mol  (addition)
- CON1OP1[C@](O)(CCl)O[C@@H]1SCC1=O: ΔE -55 ± 4 kJ/mol, activation energy 171 ± 4 kJ/mol  (addition)
- CON1SC(O)C(=O)COP1C(=O)CCl: ΔE -240 ± 4 kJ/mol, activation energy 217 ± 4 kJ/mol


From CCC1(N)CCCO1
- CCC(=N)CCCO: ΔE +35 ± 2 kJ/mol, activation energy 216 ± 2 kJ/mol
- C/C=C(\N)CCCO: ΔE +49 ± 2 kJ/mol, activation energy 231 ± 2 kJ/mol
- CCC1=CCCO1.N: ΔE +74 ± 2 kJ/mol, activation energy 300 ± 2 kJ/mol  (loss of ammonia)
- C/C=C1/CCCO1.N: ΔE +74 ± 2 kJ/mol, activation energy 322 ± 2 kJ/mol  (loss of ammonia)
- C=CCC(N)(O)CC: ΔE +41 ± 2 kJ/mol, activation energy 359 ± 2 kJ/mol
- CCCOC(=N)CC: ΔE +16 ± 2 kJ/mol, activation energy 369 ± 2 kJ/mol
- CC.N=C1CCCO1: ΔE +47 ± 2 kJ/mol, activation energy 418 ± 2 kJ/mol  (loss of ethane)
- CC1(CN)CCCO1: ΔE +19 ± 2 kJ/mol, activation energy 496 ± 2 kJ/mol


From NN1[C@@]2(F)OC[C@@]12O
- N[N+]1=C(F)OC[C-]1O: ΔE +27 ± 2 kJ/mol, activation energy 143 ± 9 kJ/mol  (ring opening)
- N/N=C(\F)OCC=O: ΔE -154 ± 2 kJ/mol, activation energy 281 ± 9 kJ/mol
- COC1(F)C(=O)N1N: ΔE -41 ± 2 kJ/mol, activation energy 385 ± 2 kJ/mol


From COP1=[O+]OC(=O)C=1[S-]
- CO[P+]([O-])=C=S.O=C=O: ΔE -212 ± 3 kJ/mol, activation energy 17 ± 3 kJ/mol  (retro-[3+2] cycloaddition)


From CC(C)C1(F)C=C(N)CC1
- CC(C)C1(F)CCC(=N)C1: ΔE -2 ± 3 kJ/mol, activation energy 295 ± 3 kJ/mol  ([1,3] hydrogen shift)
- C=CC.NC1C=C(F)CC1: ΔE +155 ± 3 kJ/mol, activation energy 311 ± 3 kJ/mol  (loss of propene)
- CCC.NC1=CCC(F)=C1: ΔE +121 ± 3 kJ/mol, activation energy 352 ± 3 kJ/mol
- CCC(F)(C=C=N)C(C)C: ΔE +115 ± 3 kJ/mol, activation energy 420 ± 3 kJ/mol


From FC1=C(S)C=NCC1
- C=N/C=C(/S)C(=C)F: ΔE +100 ± 2 kJ/mol, activation energy 189 ± 2 kJ/mol  (ring opening)
- FC1CC=NC=C1S: ΔE +1 ± 2 kJ/mol, activation energy 190 ± 2 kJ/mol  ([1,5] hydrogen shift)
- FC1=CCNC=C1S: ΔE +13 ± 2 kJ/mol, activation energy 218 ± 2 kJ/mol  ([1,5] hydrogen shift)
- FC1=C(S)[CH-][NH+]=CC1: ΔE +106 ± 2 kJ/mol, activation energy 281 ± 2 kJ/mol  ([1,2] hydrogen shift)
- F[C@]12CC=N[C@H]1[C@@H]2S: ΔE +66 ± 2 kJ/mol, activation energy 297 ± 2 kJ/mol
- FC1=C([S-])C=[NH+]CC1: ΔE +80 ± 2 kJ/mol, activation energy 352 ± 2 kJ/mol  ([1,4] hydrogen shift)


From NC1CNN1C(O)=S
- [NH2+]=CCN/N=C(/O)[S-]: ΔE +58 ± 2 kJ/mol, activation energy 96 ± 2 kJ/mol  (ring opening)
- N=CCN/N=C(\O)S: ΔE +12 ± 2 kJ/mol, activation energy 125 ± 2 kJ/mol
- N=CCNNC(O)=S: ΔE -27 ± 2 kJ/mol, activation energy 161 ± 2 kJ/mol
- N=CC(N)/N=C(/O)S: ΔE -75 ± 2 kJ/mol, activation energy 203 ± 9 kJ/mol
- O[C@]1(S)N[C@@H]2CNN21: ΔE +129 ± 2 kJ/mol, activation energy 259 ± 2 kJ/mol


From CSC1C=C1.NC=C=NCCl
- CSC1=CC1N(/C=C\N)CCl: ΔE -171 ± 3 kJ/mol, activation energy 122 ± 3 kJ/mol  (addition)
- CSC1(C(N)/C=N/CCl)C=C1: ΔE -153 ± 3 kJ/mol, activation energy 149 ± 3 kJ/mol  (addition)